Easiest reactions found, calculated (gas phase, no zero-point energy; reactants and products apart)

# CNCCC=O.NC(F)OC=O
→ CNCC[C@H](O)N[C@H](F)OC=O: activation energy 170 ± 4 kJ/mol   ΔE -49 ± 4 kJ/mol  (addition)
→ CNC/C=C\O[C@H](O)O[C@H](N)F: activation energy 181 ± 4 kJ/mol   ΔE 33 ± 4 kJ/mol  (addition)
→ CCNC.O=CNC(F)OC=O: activation energy 329 ± 4 kJ/mol   ΔE -30 ± 4 kJ/mol

# C=CC=C.CC(=O)O
→ C=CC(C)OC(C)=O: activation energy 150 ± 2 kJ/mol   ΔE -57 ± 1 kJ/mol  (addition)
→ C=CCCOC(C)=O: activation energy 164 ± 1 kJ/mol   ΔE -48 ± 1 kJ/mol  (addition)
→ CC1(O)CC=CCO1: activation energy 166 ± 1 kJ/mol   ΔE -32 ± 1 kJ/mol  ([4+2] cycloaddition)
→ C=CC(C)OC(=C)O: activation energy 200 ± 1 kJ/mol   ΔE 57 ± 1 kJ/mol  (addition)
→ C/C=C\COC(C)=O: activation energy 200 ± 1 kJ/mol   ΔE -50 ± 1 kJ/mol  (addition)
→ C/C=C\CCC(=O)O: activation energy 218 ± 8 kJ/mol   ΔE -87 ± 1 kJ/mol  (addition)
→ C=CCCOC(=C)O: activation energy 223 ± 1 kJ/mol   ΔE 75 ± 1 kJ/mol  (addition)

# C=C(C)O.O=CO
→ CC(=O)CC(O)O: activation energy 85 ± 1 kJ/mol   ΔE -58 ± 1 kJ/mol  (addition)
→ CC(C)(O)OC=O: activation energy 91 ± 1 kJ/mol   ΔE -87 ± 1 kJ/mol  (addition)
→ C=C(C)OC(O)O: activation energy 166 ± 1 kJ/mol   ΔE 3 ± 1 kJ/mol  (addition)
→ CC(=O)COCO: activation energy 263 ± 1 kJ/mol   ΔE 10 ± 1 kJ/mol  (addition)